Calculated barriers for different R in [R]C1CN1 (gas phase, electronic energies; closed-shell steps only; lowest routes found)

R = fluoro: FC1CN1 → CC(=N)F

barrier, reaction energy (kcal/mol)
- acetoxy  60.0 ± 2.1  -26.1 ± 0.5
- fluoro  60.0 ± 2.0  -30.0 ± 0.3
- hydroxy  61.0 ± 2.0  -33.6 ± 0.3
- benzyl  61.6 ± 2.1  -21.2 ± 0.7
- tert-butyl  62.4 ± 2.1  -19.3 ± 0.5
- difluoromethyl  62.9 ± 2.1  -18.7 ± 0.4
- cyanomethyl  63.0 ± 2.1  -20.0 ± 0.4
- methylthio  65.8 ± 2.0  -25.3 ± 0.3
- cyano  65.9 ± 2.0  -19.1 ± 0.3